Calculated start, saddle point and product (electronic energies, gas phase; from a machine-learned potential, ±0.7 kcal/mol)

O=C(Br)[C@]12CO[C@@]1(Cl)C2 → C=C(CC(=O)Cl)C(=O)Br

13
reactant, positions in Å
O -1.2 2.3 -0.0
C -0.8 1.4 -0.7
Br -1.3 1.2 -2.6
C 0.1 0.3 -0.2
C 0.4 -1.0 -0.9
O 0.2 -1.8 0.4
C -0.2 -0.6 1.0
Cl -1.6 -0.7 2.0
C 0.8 0.4 1.1
H 1.5 -1.1 -1.2
H -0.3 -1.3 -1.6
H 0.5 1.3 1.7
H 1.9 0.1 1.2

13
transition state, 14.1 kcal/mol above the reactant
O -0.9 2.5 -0.4
C -0.5 1.5 -0.9
Br -1.0 1.2 -2.8
C 0.2 0.5 -0.4
C 0.4 -0.9 -0.9
O -0.1 -1.7 0.3
C -0.2 -0.8 1.2
Cl -1.2 -1.2 2.5
C 0.6 0.4 1.1
H 1.4 -1.2 -1.1
H -0.3 -1.2 -1.7
H 0.1 1.2 1.7
H 1.6 0.3 1.4

13
product, -42.5 kcal/mol relative to the reactant
O -1.8 1.4 -0.2
C -1.0 0.9 -1.0
Br -1.3 1.1 -2.9
C 0.3 0.3 -0.5
C 1.2 -0.2 -1.4
O -1.3 -1.6 1.0
C -0.6 -0.8 1.6
Cl -0.5 -0.8 3.3
C 0.4 0.2 1.0
H 2.1 -0.7 -1.0
H 1.0 -0.1 -2.4
H 0.2 1.1 1.5
H 1.4 -0.2 1.2

Bond lengths, start to saddle to product (Å; atoms in order): C4–C7 1.54, 2.11, 2.50; C5–O6 1.46, 1.51, 3.67


NC[C@@H]1CC[C@H]1c1cccs1 → C=CC(CCN)c1cccs1

24
reactant, positions in Å
C 0.6 2.1 0.8
C -0.3 2.0 -0.4
C -0.4 0.5 -0.1
C 0.9 0.6 0.6
C -0.5 -0.5 -1.2
C -1.4 -1.6 -1.3
C -1.3 -2.3 -2.5
C -0.2 -1.9 -3.3
S 0.5 -0.5 -2.6
C 1.2 -0.3 1.9
N 0.1 -0.1 2.9
H 0.1 2.3 1.7
H 1.5 2.8 0.7
H 0.2 2.2 -1.4
H -1.3 2.5 -0.4
H -1.2 0.3 0.6
H 1.8 0.5 -0.1
H -2.2 -1.7 -0.6
H -1.9 -3.2 -2.8
H 0.1 -2.3 -4.2
H 2.2 -0.1 2.3
H 1.2 -1.3 1.5
H 0.2 0.8 3.3
H 0.2 -0.8 3.6

24
transition state, 80.9 kcal/mol above the reactant
C -0.0 3.4 0.1
C 0.2 2.1 -0.5
C -0.3 0.9 0.1
C 1.0 0.5 0.8
C -0.7 -0.2 -0.8
C -1.6 -1.2 -0.5
C -1.8 -2.1 -1.6
C -1.0 -1.9 -2.6
S -0.1 -0.4 -2.3
C 1.5 -0.9 1.1
N 0.7 -1.5 2.1
H -0.5 3.4 1.1
H 0.4 4.3 -0.3
H 1.4 1.8 -0.3
H 0.2 2.1 -1.6
H -1.1 1.1 0.8
H 1.3 1.3 1.6
H -2.1 -1.3 0.4
H -2.4 -3.0 -1.5
H -0.9 -2.4 -3.6
H 2.6 -0.9 1.3
H 1.3 -1.5 0.2
H 0.9 -1.0 3.0
H 0.8 -2.5 2.2

24
product, -1.1 kcal/mol relative to the reactant
C -0.8 3.2 0.1
C -0.1 2.2 -0.5
C -0.0 0.8 0.1
C 1.4 0.5 0.6
C -0.5 -0.2 -0.9
C -1.5 -1.2 -0.7
C -1.7 -2.0 -1.8
C -0.8 -1.7 -2.8
S 0.2 -0.4 -2.4
C 1.5 -0.9 1.2
N 0.7 -1.0 2.4
H -1.4 3.0 1.0
H -0.8 4.2 -0.4
H 2.1 0.6 -0.3
H 0.5 2.4 -1.4
H -0.7 0.7 1.0
H 1.7 1.3 1.3
H -2.0 -1.3 0.3
H -2.4 -2.9 -1.8
H -0.8 -2.2 -3.8
H 2.6 -1.1 1.4
H 1.2 -1.6 0.5
H 1.0 -0.4 3.1
H 0.7 -1.9 2.8

Bond lengths, start to saddle to product (Å; atoms in order): C1–C4 1.55, 3.13, 3.51; C2–H14 1.09, 1.24, 2.72; C4–H14 2.65, 1.75, 1.09


COC[C@@H]1CC[C@H]1CF → COCCCC/C=C\F

22
reactant, positions in Å
C -1.6 1.7 0.1
C -0.3 1.5 0.9
C 0.1 0.4 -0.1
C -1.4 0.3 -0.5
C 0.8 -0.9 0.4
O 2.1 -0.5 0.8
C 2.8 -1.6 1.2
C -1.8 0.1 -1.9
F -1.2 1.1 -2.7
H -2.6 1.8 0.7
H -1.6 2.4 -0.6
H 0.3 2.3 1.0
H -0.5 1.0 1.9
H 0.6 0.8 -0.9
H -1.9 -0.5 0.1
H 0.8 -1.6 -0.4
H 0.2 -1.3 1.2
H 3.0 -2.3 0.3
H 2.4 -2.1 2.0
H 3.8 -1.3 1.5
H -1.4 -0.9 -2.3
H -2.8 0.1 -2.1

22
transition state, 70.3 kcal/mol above the reactant
C -1.7 1.6 0.1
C -0.4 1.4 0.8
C 0.6 0.7 -0.1
C -2.3 0.2 -0.3
C 1.2 -0.6 0.3
O 2.6 -0.4 0.7
C 3.2 -1.6 1.0
C -2.3 -0.2 -1.7
F -1.7 0.8 -2.6
H -2.4 2.0 0.8
H -1.6 2.2 -0.7
H -0.0 2.4 1.1
H -0.5 0.8 1.8
H 0.9 1.2 -1.0
H -2.6 -0.5 0.4
H 1.2 -1.2 -0.6
H 0.6 -1.1 1.0
H 3.2 -2.3 0.1
H 2.6 -2.2 1.8
H 4.2 -1.4 1.3
H -1.6 -1.1 -1.9
H -3.3 -0.4 -2.1

22
product, -2.7 kcal/mol relative to the reactant
C -1.7 1.4 0.2
C -0.4 0.6 0.7
C 0.2 -0.1 -0.5
C -2.8 0.6 -0.2
C 1.4 -1.0 -0.1
O 2.4 -0.2 0.6
C 3.5 -0.9 1.0
C -3.2 0.5 -1.5
F -2.7 1.2 -2.5
H -2.0 2.0 1.1
H -1.4 2.1 -0.5
H 0.3 1.2 1.2
H -0.8 -0.2 1.4
H 0.6 0.7 -1.2
H -3.3 -0.1 0.5
H 1.9 -1.4 -0.9
H 1.0 -1.8 0.6
H 4.0 -1.3 0.1
H 3.2 -1.8 1.7
H 4.2 -0.3 1.5
H -0.5 -0.7 -1.0
H -4.0 -0.2 -1.8

Bond lengths, start to saddle to product (Å; atoms in order): C3–C4 1.55, 2.92, 3.11; C8–H21 1.09, 1.09, 3.02; C3–H21 2.95, 3.43, 1.09